Lowest calculated barriers found (gas phase, electronic energies; products apart; from a machine-learned potential)

reaction, reaction energy, barrier (kcal/mol)
C=C(C)CC(N=O)c1ccco1 -> C=C(C)C/C(=[NH+]/[O-])c1ccco1 | -13.0 ± 0.9 | 43.1 ± 0.8
C=C(C)CC(N=O)c1ccco1 -> C=C(C)CC1C=CO/C1=C\N=O | 12.1 ± 0.8 | 44.2 ± 0.8
C=C(C)CC(N=O)c1ccco1 -> C=C1C[C@@H](N=O)[C@H]2OC=C[C@@H]2C1 | 3.8 ± 0.8 | 63.0 ± 0.8
C=C(C)CC(N=O)c1ccco1 -> C=C(C)/C=C/N=O.c1ccoc1 | 18.3 ± 0.8 | 80.0 ± 2.2
C=C(C)CC(N=O)c1ccco1 -> C=C1CC/C=C\O[C]C(N=O)C1 | 74.4 ± 0.8 | 148.9 ± 0.8
C=CC(=C)N(CN)CN -> C=C/C(C)=N/CN.C=N | 16.5 ± 0.6 | 47.9 ± 0.6
C=CC(=C)N(CN)CN -> C=C/C(C)=N\CN.C=N | 17.2 ± 0.7 | 49.6 ± 0.7
C=CC(=C)N(CN)CN -> C=CC(=C)NCN.C=N | 16.6 ± 0.6 | 63.7 ± 0.6
C=C(C)C(C)N=O -> C/C=C(/C)CN=O | 1.1 ± 0.5 | 25.9 ± 2.1
C=C(C)C(C)N=O -> C=C(C)/C(C)=[NH+]\[O-] | -9.1 ± 0.5 | 45.7 ± 0.5
C=C(C)C(C)N=O -> C=CC(=C)C.N=O | 25.8 ± 0.5 | 47.8 ± 2.1
C=C(C)C(C)N=O -> CC1=NOCC1C | -27.9 ± 0.5 | 57.0 ± 0.5
C=C(C)C(C)N=O -> C#CC.C/C=N\O | 20.8 ± 0.5 | 59.4 ± 0.5